Loss of hydrogen bromide, calculated barrier and reaction energy (gas phase, no zero-point energy; products apart; closed-shell steps only; ±0.6 kcal/mol)

(barrier, reaction energy; kcal/mol)
CC(C)COC(C)(O)Br → Br.CC(=O)OCC(C)C: 11, -4
OC(Br)O/C(=C/F)OCS → Br.O=CO/C(=C/F)OCS: 27, 1
CC(O)CC(=O)Br → Br.CC1CC(=O)O1: 31, 12
CC(O)CC(=O)Br → Br.CC(O)C=C=O: 43, 30
CCP/C(C)=C(/S)C(C)Br → Br.C=C(PCC)/C(S)=C\C: 51, 21
CC(C)[C@@H]1NC[C@@]1(C)Br → Br.CC1=C(C(C)C)NC1: 51, 24
CC(C)[C@@H]1NC[C@@]1(C)Br → Br.CC1=CNC1C(C)C: 52, 25
C[C@@H]1C[C@@](F)(Br)[C@H]1C → Br.C[C@@H]1C=C(F)[C@H]1C: 53, 26
C=C(C=O)C(C=O)CBr → Br.C=C(C=O)C(=C)C=O: 56, 16
CC[C@@H]1OCC[C@H]1Br → Br.CCC1C=CCO1: 57, 21
CC[C@@]1(Br)O[C@@H]1F → Br.C/C=C1\OC1F: 58, 28
CCP/C(C)=C(/S)C(C)Br → Br.C/C=C(S)\C(C)=P\CC: 61, 20